Lowest calculated barriers found (gas phase, no zero-point energy; reactants and products apart; from a machine-learned potential)

CCC[Si](C)(C)S
1. CCC.C[Si](C)=S; ΔE = 23.2 ± 0.5 kcal/mol, Ea = 52.2 ± 0.5 kcal/mol
2. C.CCC[Si](C)=S; ΔE = 22.6 ± 0.5 kcal/mol, Ea = 53.6 ± 0.5 kcal/mol
3. C=[Si](C)CCC.S; ΔE = 69.5 ± 0.5 kcal/mol, Ea = 77.4 ± 0.5 kcal/mol
4. C.C[Si]1(S)CCC1; ΔE = 24.1 ± 0.5 kcal/mol, Ea = 91.7 ± 0.5 kcal/mol
5. C.C=[Si](S)CCC; ΔE = 52.8 ± 0.5 kcal/mol, Ea = 94.1 ± 0.5 kcal/mol


C=C[C@@H]1[C@@H]2N[C@@]12O
1. C=C/C=C/C(=N)O; ΔE = -69.6 ± 0.5 kcal/mol, Ea = 18.0 ± 0.5 kcal/mol


N#CC1=C(F)OCC(S)=C1Cl
1. C=C(S)/C(Cl)=C(/C#N)C(=O)F; ΔE = -3.2 ± 0.8 kcal/mol, Ea = 19.8 ± 0.8 kcal/mol
2. N#CC1=C(Cl)C([S-])C[O+]=C1F; ΔE = 41.2 ± 2.1 kcal/mol, Ea = 44.0 ± 0.8 kcal/mol
3. N#CC1=C(F)OC[C@@H]2S[C@]12Cl; ΔE = 2.9 ± 0.8 kcal/mol, Ea = 47.7 ± 0.8 kcal/mol
4. N#CC1=C(Cl)C(S)=COC1F; ΔE = -1.9 ± 0.8 kcal/mol, Ea = 52.6 ± 0.8 kcal/mol
5. N#CC1=C(Cl)[C@@H](S)[C@H]2O[C@@]12F; ΔE = 12.6 ± 0.8 kcal/mol, Ea = 82.8 ± 0.8 kcal/mol


N=C/C(Cl)=C\N.NC1(F)OO1
1. N=C[C@@]1(Cl)O[C@H]1N.NC(=O)F; ΔE = -66.1 ± 0.8 kcal/mol, Ea = 21.5 ± 2.2 kcal/mol
2. N/C=C(/Cl)C(N)NC1(F)OO1; ΔE = -8.2 ± 0.8 kcal/mol, Ea = 37.1 ± 0.8 kcal/mol